Easiest reactions found, calculated (electronic energies, gas phase; products apart; closed-shell steps only)

Start: O[C@@]12CC[C@@H]1[C@H](Cl)O2
  OC1(Cl)CCC=CO1   barrier 156 ± 2 kJ/mol, ΔE = -117 ± 2 kJ/mol
  O=C1CC[C@@H]1[C@@H](O)Cl   barrier 166 ± 2 kJ/mol, ΔE = -77 ± 2 kJ/mol
  O=CCl.OC1=CCC1   barrier 175 ± 2 kJ/mol, ΔE = +46 ± 2 kJ/mol
  O=C1CCCC(Cl)O1   barrier 275 ± 2 kJ/mol, ΔE = -178 ± 2 kJ/mol
  CC[C@H]1C(=O)O[C@H]1Cl   barrier 284 ± 2 kJ/mol, ΔE = -120 ± 2 kJ/mol

Start: CN[C@@H](N)[C@]1(C)OC[C@]1(N)F
  C=C([C@H](N)NC)[C@@](N)(F)CO   barrier 270 ± 3 kJ/mol, ΔE = -38 ± 3 kJ/mol
  CN[C@@H](N)[C@H](C)OCC(=N)F   barrier 278 ± 9 kJ/mol, ΔE = -23 ± 3 kJ/mol
  C=C(N)F.CNC(N)C(C)=O   barrier 306 ± 3 kJ/mol, ΔE = +9 ± 3 kJ/mol
  CN[C@@H](N)[C@@]1(C)[NH2+][C-](F)CO1   barrier 321 ± 9 kJ/mol, ΔE = +170 ± 3 kJ/mol
  CN[C@@H](N)[C@]1(C)OC=C1F.N   barrier 342 ± 3 kJ/mol, ΔE = +136 ± 3 kJ/mol
  CN[C@@H](N)[C@](C)(OC)C(=N)F   barrier 391 ± 3 kJ/mol, ΔE = -9 ± 3 kJ/mol